Calculated reaction energies (gas phase, no zero-point energy; reactants and products apart; ±0.6 kcal/mol)

Start: C/C=N/CC=N.CC1=C(S)C1C
* C[C@@H](/N=C/C=N)[C@@]1(C)[C@H](S)[C@@H]1C, energy change -45.3 kcal/mol  (addition)
Start: CC(O)=C=C(N)CO
* CC([O-])=C=C([NH3+])CO, energy change 28.0 kcal/mol  ([1,5] hydrogen shift)
* CC(=O)/C=C(/N)CO, energy change -31.6 kcal/mol  ([1,3] hydrogen shift)
* C=O.CC(O)C#CN, energy change 29.7 kcal/mol  (loss of formaldehyde)
* C=C=C=C(N)CO.O, energy change 22.3 kcal/mol  (loss of water)
* CC(=O)C#CN.CO, energy change 19.2 kcal/mol  (loss of methanol)